Computed reactions, easiest found (gas phase, electronic energies; reactants and products apart; closed-shell steps only; ±0.5 kcal/mol)

**O.O=C(O)Cc1ccccc1**
* OC(O)(O)Cc1ccccc1, energy change +1 kcal/mol; Ea = 41 kcal/mol  (addition)
* O=C(O)CC1=CC=CC(O)C1, energy change +19 kcal/mol; Ea = 71 kcal/mol  (addition)
* O=C(O)CC1=CC=CCC1O, energy change +19 kcal/mol; Ea = 72 kcal/mol  (addition)
* O=C(O)C[C@@H]1C=CC=C[C@H]1O, energy change +21 kcal/mol; Ea = 73 kcal/mol  (addition)


**O.O=C(O)CC1CC1**
* CC1CC1.O=C(O)O, energy change -2 kcal/mol; Ea = 84 kcal/mol
* OCC1CC1.O[C]O, energy change +60 kcal/mol; Ea = 104 kcal/mol